Easiest reactions found, calculated (gas phase, no zero-point energy; relative to the pair in contact; machine-learned potential, ±0.7 kcal/mol)

{"reactant": "C#CCCC#N.[N-]=[N+]=[N-]", "reactions_kcal_mol": [{"product": "N#CCCc1c[n-]nn1", "reaction_energy": -57.8, "barrier": 22.5, "type": "[3+2] cycloaddition"}, {"product": "C#CCCc1nn[n-]n1", "reaction_energy": -20.7, "barrier": 27.5, "type": "[3+2] cycloaddition"}]}